Calculated reactions (gas phase, no zero-point energy; relative to separate molecules; closed-shell steps only; from a machine-learned potential, ±4 kJ/mol)

reactant: Br/C(C#[CH:3])=C\[OH:4].C1NNC[CH:2]1[Br:1]
product: BrC(=C=[CH:3][CH:2]1CNNC1)C=[O:4].[BrH:1]
bonds: broken Br1-C2, O4-H5; formed Br1-H5, C2-C3
barrier: 195 kJ/mol